Loss of hydrogen chloride, calculated barrier and reaction energy (gas phase, electronic energies; products apart; closed-shell steps only)

(barrier, reaction energy; eV)
C[SiH2][C@]([SiH3])(C[C@H](C)O)[C@@H](N)Cl | C[SiH2][C@@]([SiH3])(C=N)C[C@H](C)O.Cl | 1.09 ± 0.04 | 0.73 ± 0.03
N=CC1=CCC(C(O)Cl)=N1 | Cl.N=CC1=CCC(C=O)=N1 | 1.65 ± 0.03 | 0.48 ± 0.03
CC1=C(Cl)C1Cl | C=C1C=C1Cl.Cl | 1.66 ± 0.02 | 1.27 ± 0.02
SC[SiH2]Cl | C1[SiH2]S1.Cl | 2.43 ± 0.01 | 1.60 ± 0.01
O=C1C=CCC(CCl)C1 | C=C1CC=CC(=O)C1.Cl | 2.70 ± 0.03 | 0.76 ± 0.03
C=CC(Cl)(C(=N)O)C(C)(C)C | C=C=C(C(=N)O)C(C)(C)C.Cl | 2.88 ± 0.03 | 1.04 ± 0.03